Computed barriers and reaction energies (electronic energies, gas phase; reactants and products apart; closed-shell steps only)

reactant: CC[C:1](/C=C/O)([CH3:2])[F:3]
product: CC[C:1](/C=C/O)=[CH2:2].[FH:3]
bonds: broken C1-F3, C2-H4; formed F3-H4
barrier: 220 ± 2 kJ/mol
reaction energy: 56 ± 2 kJ/mol

reactant: CC[C:1](C)(/C=C/[OH:3])[F:2]
product: CC/[C:1](C)=C/C=[O:3].[FH:2]
bonds: broken C1-F2, O3-H4; formed F2-H4
barrier: 235 ± 2 kJ/mol
reaction energy: 20 ± 2 kJ/mol

reactant: CCC(C)(F)/[CH:1]=C/[OH:2]
product: CCC(C)(F)[CH2:1]C=[O:2]
bonds: broken O2-H3; formed C1-H3
barrier: 253 ± 2 kJ/mol
reaction energy: -35 ± 2 kJ/mol

reactant: CC[C:1](C)([F:2])/[CH:3]=C/O
product: CC[C:1](C)=[C:3]=CO.[FH:2]
bonds: broken C1-F2, C3-H4; formed F2-H4
barrier: 283 ± 2 kJ/mol
reaction energy: 120 ± 2 kJ/mol

reactant: C[C:3](F)(/C=[CH:4]/O)[CH2:2][CH3:1]
product: C/[C:3](F)=C\[CH2:4]O.[CH2:1]=[CH2:2]
bonds: broken C1-H5, C2-C3; formed C4-H5
barrier: 288 ± 2 kJ/mol
reaction energy: 135 ± 2 kJ/mol

reactant: C/C(=C(\O)[C:2](C)(C=O)[Cl:3])[NH2:1]
product: CC(/C(O)=[C:2](/C)C=O)=[NH:1].[ClH:3]
bonds: broken N1-H4, C2-Cl3; formed Cl3-H4
barrier: 48 ± 3 kJ/mol
reaction energy: 18 ± 3 kJ/mol

reactant: C/C(=C(\O)C(C)(Cl)[CH:2]=[O:3])[NH2:1]
product: CC1=C(O)[C@@](C)(Cl)[C@@H:2]([OH:3])[NH:1]1
bonds: broken N1-H4; formed N1-C2, O3-H4
barrier: 127 ± 3 kJ/mol
reaction energy: -45 ± 3 kJ/mol

reactant: C/C(=C(\O)[C:2](C)(Cl)[CH:3]=O)[NH2:1]
product: CC(/C(O)=[C:2](\C)Cl)=[NH:1].O=[CH2:3]
bonds: broken N1-H4, C2-C3; formed C3-H4
barrier: 245 ± 3 kJ/mol
reaction energy: 88 ± 3 kJ/mol

reactant: CC(Cl)(/C(=[C:1](/C)N)[OH:2])[CH:3]=[O:4]
product: C[C@@]1(Cl)C(=[O:2])[C@@:1](C)(N)[O:4][CH2:3]1
bonds: broken O2-H5; formed C1-O4, C3-H5
barrier: 271 ± 9 kJ/mol
reaction energy: -64 ± 3 kJ/mol

reactant: CC(Cl)(C=O)/C(=[C:1](/C)N)[OH:2]
product: C[C@](Cl)(C=O)C([C@@H:1](C)N)=[O:2]
bonds: broken O2-H3; formed C1-H3
barrier: 273 ± 3 kJ/mol
reaction energy: -31 ± 3 kJ/mol

reactant: CC(Cl)(C=O)/C(=[C:2](\N)[CH3:1])[OH:3]
product: CC(Cl)(C=O)C(=[C:2]=[NH2+])[O-:3].[CH4:1]
bonds: broken C1-C2, O3-H4; formed C1-H4
barrier: 325 ± 3 kJ/mol
reaction energy: 168 ± 3 kJ/mol

reactant: C=NC1CC[NH:1][O:2][CH2:3]1
product: C=NC(CC[NH2:1])[CH:3]=[O:2]
bonds: broken N1-O2, C3-H4; formed N1-H4
barrier: 247 ± 9 kJ/mol
reaction energy: -119 ± 2 kJ/mol

reactant: C=NC1C[CH2:1][NH:2][O:3]C1
product: C=NC(C[CH:1]=[NH:2])C[OH:3]
bonds: broken C1-H4, N2-O3; formed O3-H4
barrier: 260 ± 9 kJ/mol
reaction energy: -109 ± 2 kJ/mol

reactant: C1C[NH:3][O:4][CH2:5][CH:2]1N=[CH2:1]
product: C1C[NH:3][CH2:1]N=[CH:2]1.[O:4]=[CH2:5]
bonds: broken C2-C5, N3-O4; formed C1-N3
barrier: 278 ± 9 kJ/mol
reaction energy: -73 ± 2 kJ/mol

reactant: C=NC1C[CH2:1][NH:2][O:3]C1
product: C=N[C@H]1C[C@@H:1]([NH2:2])[O:3]C1
bonds: broken C1-H4, N2-O3; formed C1-O3, N2-H4
barrier: 358 ± 2 kJ/mol
reaction energy: -148 ± 2 kJ/mol

reactant: C#C/N=C/C/[N:1]=C/[OH:2]
product: C#C/N=C/C[NH:1]C=[O:2]
bonds: broken O2-H3; formed N1-H3
barrier: 152 ± 2 kJ/mol
reaction energy: -48 ± 2 kJ/mol

reactant: C#C/[N:1]=[CH:2]/[CH2:3]/N=[CH:4]/O
product: C#C[N:1]1[CH2:2][CH:3]=N[CH:4]1O
bonds: broken C3-H5; formed N1-C4, C2-H5
barrier: 223 ± 2 kJ/mol
reaction energy: -20 ± 2 kJ/mol

reactant: O/[CH:4]=[N:3]/C/[CH:2]=N/C#[CH:1]
product: O[C@H:4]1[CH:1]=C=N[C@@H:2]2C[N:3]21
bonds: formed C1-C4, C2-N3
barrier: 241 ± 2 kJ/mol
reaction energy: 109 ± 2 kJ/mol

reactant: C#C/[N:1]=C/[CH2:2]/N=C/O
product: C#C[NH:1]/C=[CH:2]/N=C/O
bonds: broken C2-H3; formed N1-H3
barrier: 274 ± 2 kJ/mol
reaction energy: -2 ± 2 kJ/mol

reactant: C#C/[N:1]=C/[CH2:2]/[N:3]=[CH:4]/O
product: C#C[NH:1]C=[CH2:2].O[C:4]#[N:3]
bonds: broken C2-N3, C4-H5; formed N1-H5
barrier: 276 ± 2 kJ/mol
reaction energy: 93 ± 2 kJ/mol

reactant: C#C/N=C/[CH2:1]/[N:2]=C/O
product: C#C[N-]/C=[CH:1]\[NH+:2]=C\O
bonds: broken C1-H3; formed N2-H3
barrier: 278 ± 2 kJ/mol
reaction energy: 101 ± 2 kJ/mol

reactant: COC(O)[CH:3]=[O:4].FN1N[C:2](F)=C1[OH:1]
product: CO[C@@H](O)[CH2:3][O:4][C@@:2]1(F)NN(F)C1=[O:1]
bonds: broken O1-H5; formed C2-O4, H5-C3
barrier: 148 ± 4 kJ/mol
reaction energy: -164 ± 4 kJ/mol

reactant: COC(C=O)[OH:3].O[C:1]1=[C:2](F)NN1F
product: CO[C@H](C=O)[O:3][C@@:2]1(F)NN(F)[C@@H:1]1O
bonds: broken O3-H4; formed C1-H4, C2-O3
barrier: 183 ± 4 kJ/mol
reaction energy: -158 ± 4 kJ/mol

reactant: CCCC[C@@:1]1([OH:2])N(C)[C@@H:3]1Cl
product: CCCC[C:1](N(C)[CH2:3]Cl)=[O:2]
bonds: broken C1-C3, O2-H4; formed C3-H4
barrier: 180 ± 3 kJ/mol
reaction energy: -143 ± 3 kJ/mol

reactant: CCC[CH2:1][C@:2]1([OH:3])[C@@H](Cl)N1C
product: CCC[CH3:1].CN1C(Cl)[C:2]1=[O:3]
bonds: broken C1-C2, O3-H4; formed C1-H4
barrier: 394 ± 3 kJ/mol
reaction energy: 81 ± 3 kJ/mol

reactant: CCC1=C[CH2:1][C:2](SC)=C1
product: CCC1=C[CH:2](SC)[CH:1]=C1
bonds: broken C1-H3; formed C2-H3
barrier: 142 ± 3 kJ/mol
reaction energy: 21 ± 3 kJ/mol

reactant: CCC1=[CH:1][CH2:2]C(SC)=C1
product: CCC1=CC(SC)=[CH:2][CH2:1]1
bonds: broken C2-H3; formed C1-H3
barrier: 143 ± 3 kJ/mol
reaction energy: 1 ± 3 kJ/mol

reactant: CC1CN=[C:1]=C([SH:2])O1
product: CC1CN=[CH:1]C(=[S:2])O1
bonds: broken S2-H3; formed C1-H3
barrier: 68 ± 2 kJ/mol
reaction energy: -224 ± 2 kJ/mol

reactant: C[CH:1]1[CH2:2][N:3]=C=C(S)[O:4]1
product: C[CH:1]=[CH2:2].SC(C#[N:3])=[O:4]
bonds: broken C1-O4, C2-N3
barrier: 81 ± 2 kJ/mol
reaction energy: -141 ± 2 kJ/mol

reactant: C[CH:1]1[CH2:2]N=C=[C:3](S)[O:4]1
product: C[CH:1]=[O:4].S[C:3]#CN=[CH2:2]
bonds: broken C1-C2, C3-O4
barrier: 159 ± 2 kJ/mol
reaction energy: 20 ± 2 kJ/mol

reactant: CC1CN=C=[C:1]([SH:2])[O:3]1
product: CC(CN=C=[C:1]=[S:2])[OH:3]
bonds: broken C1-O3, S2-H4; formed O3-H4
barrier: 169 ± 2 kJ/mol
reaction energy: -46 ± 9 kJ/mol

reactant: CNC[C:1](=N)[F:2].O[C@@H]1O[C@@H]([NH2:3])O1
product: CNC[C:1](=N)[NH:3][C@@H]1O[C@@H](O)O1.[FH:2]
bonds: broken C1-F2, N3-H4; formed C1-N3, F2-H4
barrier: 148 ± 4 kJ/mol
reaction energy: -16 ± 4 kJ/mol

reactant: PC/C(=C/[CH2:2][OH:3])[NH2:1]
product: PCC(C=[CH2:2])=[NH:1].[OH2:3]
bonds: broken N1-H4, C2-O3; formed O3-H4
barrier: 163 ± 2 kJ/mol
reaction energy: 41 ± 2 kJ/mol

reactant: N/[C:1](C[PH2:3])=[CH:2]\CO
product: N[C:1]1([CH2:2]CO)C[PH:3]1
bonds: broken P3-H4; formed C1-P3, C2-H4
barrier: 193 ± 2 kJ/mol
reaction energy: 7 ± 2 kJ/mol

reactant: PC/C([NH2:1])=[CH:2]/C[OH:3]
product: PCC(=[NH:1])[CH2:2]C[OH:3]
bonds: broken N1-H4, O3-H5; formed C2-H5, O3-H4
barrier: 230 ± 2 kJ/mol
reaction energy: -19 ± 2 kJ/mol

reactant: N/C(=C\[CH2:1][OH:2])[CH2:3]P
product: N/C(C=[CH2:1])=[CH:3]\P.[OH2:2]
bonds: broken C1-O2, C3-H4; formed O2-H4
barrier: 280 ± 2 kJ/mol
reaction energy: 33 ± 2 kJ/mol

reactant: CC[C:3](C)(C#[C:4]SC)[CH2:2][CH3:1]
product: CC[C:3](C)=C=[CH:4]SC.[CH2:1]=[CH2:2]
bonds: broken C1-H5, C2-C3; formed C4-H5
barrier: 246 ± 3 kJ/mol
reaction energy: 107 ± 3 kJ/mol

reactant: CCC(C)(CC)[C:1]#C[S:2][CH3:3]
product: CCC(C)(CC)[C:1](=C=[S:2])[CH3:3]
bonds: broken S2-C3; formed C1-C3
barrier: 270 ± 9 kJ/mol
reaction energy: -53 ± 3 kJ/mol

reactant: CCC(C)([C:1]#[C:2]SC)[CH2:3]C
product: CC[C@@]1(C)/[C:1](=[CH:2]\SC)[C@@H:3]1C
bonds: broken C3-H4; formed C1-C3, C2-H4
barrier: 386 ± 3 kJ/mol
reaction energy: 14 ± 3 kJ/mol

reactant: OCC(O)[OH:3].S=C1C[N:2]=[CH:1]1
product: OC[C@@H](O)[O:3][C@@H:1]1C(=S)C[NH:2]1
bonds: broken O3-H4; formed C1-O3, N2-H4
barrier: 183 ± 3 kJ/mol
reaction energy: -45 ± 3 kJ/mol

reactant: OC(O)C[OH:3].S=[C:1]1CN=[CH:2]1
product: OC(O)C[O:3][C:1](=S)CN=[CH2:2]
bonds: broken C1-C2, O3-H4; formed C1-O3, C2-H4
barrier: 270 ± 3 kJ/mol
reaction energy: -116 ± 3 kJ/mol